Computed reactions, easiest found (gas phase, no zero-point energy; products apart; closed-shell steps only; ±2 kJ/mol)

CC(C)(C#N)CNCN
* C=NCC(C)(C)C#N.N, Ea = 236 kJ/mol, ΔE = 53 kJ/mol
* C=N.CC(C)(C#N)CN, Ea = 244 kJ/mol, ΔE = 79 kJ/mol
* C=NCN.CC(C)=C=N, Ea = 248 kJ/mol, ΔE = 200 kJ/mol
* C=NCC(C)(C)C(=N)N, Ea = 300 kJ/mol, ΔE = 15 kJ/mol
* CC1(C)CN(CN)C1=N, Ea = 367 kJ/mol, ΔE = 37 kJ/mol
* CC1(C)[C]NN(CN)C1, Ea = 369 kJ/mol, ΔE = 223 kJ/mol
* [C-]#[N+]CC(C)CNCN, Ea = 425 kJ/mol, ΔE = 101 kJ/mol

NC#CC(=C=O)CN
* C=N.NC=C=C=C=O, Ea = 229 kJ/mol, ΔE = 131 kJ/mol
* C=N.NC#CC=C=O, Ea = 243 kJ/mol, ΔE = 99 kJ/mol
* N=CC1=C(CN)C1=O, Ea = 303 kJ/mol, ΔE = 13 kJ/mol
* NC1=C=C(C=O)CN1, Ea = 349 kJ/mol, ΔE = -38 kJ/mol

C/C=C/OC(C)(CC)CC
* C=C(CC)CC.CCC=O, Ea = 188 kJ/mol, ΔE = 35 kJ/mol
* C/C=C(/C)CC.CCC=O, Ea = 191 kJ/mol, ΔE = 30 kJ/mol
* C/C=C(\C)CC.C/C=C/O, Ea = 264 kJ/mol, ΔE = 66 kJ/mol
* C/C=C/O.C=C(CC)CC, Ea = 264 kJ/mol, ΔE = 71 kJ/mol
* C/C=C(/C)CC.C/C=C/O, Ea = 264 kJ/mol, ΔE = 66 kJ/mol
* C/C=C/CCC(C)(O)CC, Ea = 460 kJ/mol, ΔE = -34 kJ/mol
* CC[C@@]1(C)CC[C@@H](C)CO1, Ea = 466 kJ/mol, ΔE = -81 kJ/mol

CCC(=O)C(=O)N=C(C)C
* C=C(C)/N=C(\O)C(=O)CC, Ea = 148 kJ/mol, ΔE = 38 kJ/mol
* C/C=C(\O)C(=O)N=C(C)C, Ea = 314 kJ/mol, ΔE = 4 kJ/mol
* CC1(C)CCC(=O)C(O)=N1, Ea = 358 kJ/mol, ΔE = -38 kJ/mol

C=C[C@@H]1CC[C@]1(O)Br
* Br.C=CC1CCC1=O, Ea = 126 kJ/mol, ΔE = 43 kJ/mol
* C/C=C/CCC(=O)Br, Ea = 164 kJ/mol, ΔE = -84 kJ/mol
* C=CCCCC(=O)Br, Ea = 305 kJ/mol, ΔE = -74 kJ/mol
* C=CC(CC)C(=O)Br, Ea = 315 kJ/mol, ΔE = -76 kJ/mol
* C=CC1CC=C1Br.O, Ea = 337 kJ/mol, ΔE = 89 kJ/mol

C[C@@]1(C#N)O[C@H]1O
* CC(O)(C#N)C=O, Ea = 169 kJ/mol, ΔE = -63 kJ/mol
* CC(=O)C(O)C#N, Ea = 233 kJ/mol, ΔE = -82 kJ/mol
* C=C(C#N)C(O)O, Ea = 255 kJ/mol, ΔE = -54 kJ/mol